Calculated reaction energies (gas phase, no zero-point energy; reactants and products apart; ±3 kJ/mol)

{
 "reactant": "C[SiH2]C(C)(O)/C(N)=C\\N",
 "reactions_kj_mol": [
  {
   "product": "C[SiH2]/C(C)=C(/N)C=N.O",
   "reaction_energy": 6,
   "type": "loss of water"
  },
  {
   "product": "C[SiH2][C@](C)(O)[C@@H](N)C=N",
   "reaction_energy": -10
  },
  {
   "product": "C[SiH2][C@](C)(O)[C@H](N)C=N",
   "reaction_energy": -15
  }
 ]
}

{
 "reactant": "COC[C@H]1NC[C@H](O)S1",
 "reactions_kj_mol": [
  {
   "product": "COC/C=N/CC(O)S",
   "reaction_energy": 57
  },
  {
   "product": "COCC(S)NCC=O",
   "reaction_energy": 49
  },
  {
   "product": "CNC(COC)SC=O",
   "reaction_energy": 29
  }
 ]
}

{
 "reactant": "C/C(Cl)=N/C#C/C(C)=N\\N",
 "reactions_kj_mol": [
  {
   "product": "CC(=C=C/N=C(/C)Cl)N=N",
   "reaction_energy": 33,
   "type": "[1,5] hydrogen shift"
  },
  {
   "product": "C=C(/C=C/N=C(/C)Cl)N=N",
   "reaction_energy": -28
  }
 ]
}

{
 "reactant": "C[C@H]1O[C@@H](Cl)O[C@@H]1O",
 "reactions_kj_mol": [
  {
   "product": "C[C@@H](OC=O)[C@@H](O)Cl",
   "reaction_energy": -38
  },
  {
   "product": "C[C@H](C=O)O[C@H](O)Cl",
   "reaction_energy": 36
  },
  {
   "product": "C[C@@H](Cl)[C@@H](O)OC=O",
   "reaction_energy": -52
  },
  {
   "product": "C[C@H]1O[C@@H]1O.O=CCl",
   "reaction_energy": 132
  },
  {
   "product": "C=C[C@@H](O)O[C@@H](O)Cl",
   "reaction_energy": 55
  },
  {
   "product": "C[C@H]1O[C@@H](Cl)OC1=O.[H][H]",
   "reaction_energy": 59,
   "type": "loss of hydrogen"
  },
  {
   "product": "CCOC(Cl)OC=O",
   "reaction_energy": 9
  }
 ]
}

{
 "reactant": "CCCCC1=CCCC(S)C1",
 "reactions_kj_mol": [
  {
   "product": "CCC/C=C1/CCCC(S)C1",
   "reaction_energy": 2
  },
  {
   "product": "CCCC[C@]12CCC[C@H](C1)S2",
   "reaction_energy": 13
  },
  {
   "product": "CCCC[C@H]1C[C@H]2CC[C@@H]1S2",
   "reaction_energy": -31
  },
  {
   "product": "C=C1CCCC(S)C1.C=CC",
   "reaction_energy": 103,
   "type": "loss of propene"
  },
  {
   "product": "C=CC(=C)CCCC.C=CS",
   "reaction_energy": 189,
   "type": "retro-[4+2] cycloaddition"
  }
 ]
}

{
 "reactant": "BrC#CC1=CC1.CBC1(O)CO1",
 "reactions_kj_mol": [
  {
   "product": "CB(/C(Br)=C/C1=CC1)C1(O)CO1",
   "reaction_energy": -248,
   "type": "addition"
  }
 ]
}